Dissociation, calculated barrier and reaction energy (electronic energies, gas phase; products in contact)

(barrier, reaction energy; kcal/mol)
- NC1(Cl)NCNO1 → [Cl-].[NH2+]=C1NCNO1: 1.0 ± 0.5, -0.6 ± 0.5
- C=CC1=CC1(N)Cl → C=CC1=CC1=[NH2+].[Cl-]: 12.7 ± 0.5, 0.6 ± 0.5
- COC[O+](C)CC(=O)OC → C=[O+]C.COCC(=O)OC: 16.1 ± 0.4, 12.9 ± 0.4
- CC1ON1/N=C(/Cl)OOF → CC1O/[N+]1=N\C(=O)Cl.[O-]F: 16.6 ± 0.7, 4.4 ± 2.1
- COCC1=C([O-])NC(=O)C1SC → COCC1=CC(=O)NC1=O.C[S-]: 23.6 ± 0.9, 14.2 ± 0.8
- NSN1C=CC1 → C1=C[N-]C1.[NH2+]=S: 43.4 ± 2.0, 38.5 ± 2.0